Ring closure (ring of 4), calculated barrier and reaction energy (gas phase, electronic energies; closed-shell steps only; from a machine-learned potential)

barrier, reaction energy in kJ/mol
C=N/C(NCC(C)C)=C(\C)O>>CC(C)CNC1=NCC1(C)O  137 ± 3  -17 ± 3
C=CC=C=C(CCF)CN=C>>C=NC/C(CCF)=C1\C=CC1  158 ± 3  -12 ± 3
C=C(C)/C=C(\F)OC>>COC1(F)C=C(C)C1  193 ± 2  18 ± 2
C#CC(S)NC>>C[NH+]1C=[C-]C1S  248 ± 2  216 ± 2
CC#CC(C)[O-]>>CC1=[C-]C(C)O1  169 ± 1  75 ± 1
C#CC(C)[O-]>>CC1[C-]=CO1  189 ± 1  91 ± 1